Calculated reactions, lowest barriers found (gas phase, electronic energies; products apart; closed-shell steps only; from a machine-learned potential)

**OC/C=C(/[SiH3])CS**

| product | reaction energy (eV) | barrier (eV) | kind |
|---|---|---|---|
| C=C([SiH3])/C=C/O.S | 0.54 ± 0.02 | 2.31 ± 0.02 | loss of hydrogen sulfide |
| OCCC1([SiH3])CS1 | -0.29 ± 0.02 | 2.36 ± 0.02 |  |
| C=C([SiH3])C(S)CO | -0.08 ± 0.02 | 2.46 ± 0.09 | [1,3] shift of a group |
| C=C/C([SiH3])=C/S.O | 0.32 ± 0.02 | 2.67 ± 0.02 | loss of water |
| C=C/C([SiH3])=C\S.O | 0.22 ± 0.02 | 2.72 ± 0.02 | loss of water |
| [SiH3][C@H](CS)[C@H]1CO1 | 0.52 ± 0.02 | 3.15 ± 0.02 |  |
| C=C=C([SiH3])CS.O | 0.81 ± 0.02 | 3.40 ± 0.02 | loss of water |
| C=CC(=[SiH2])CS.O | 1.12 ± 0.02 | 3.82 ± 0.02 | loss of water |


**C=C(/C(=C/C)N=O)C(C)N**

| product | reaction energy (eV) | barrier (eV) | kind |
|---|---|---|---|
| C=C/C(=N\O)C(=C)C(C)N | -0.56 ± 0.03 | 0.97 ± 0.03 | [1,5] hydrogen shift |
| C=C(C(C)=[NH2+])/C(=C/C)N[O-] | 0.74 ± 0.09 | 1.68 ± 0.09 | [1,4] hydrogen shift |
| C=C(C1=NOCC1)C(C)N | -1.17 ± 0.03 | 2.54 ± 0.03 |  |
| C/C=C(\N=O)[C@]1(C)N[C@H]1C | 0.28 ± 0.03 | 3.30 ± 0.03 |  |


**C=NCC(C)(CF)SC**

| product | reaction energy (eV) | barrier (eV) | kind |
|---|---|---|---|
| C=C(CF)SC.C=NC | 1.16 ± 0.03 | 2.55 ± 0.03 |  |
| C=NC.CS/C(C)=C/F | 1.03 ± 0.03 | 2.59 ± 0.03 |  |
| C=NC.CS/C(C)=C\F | 1.09 ± 0.03 | 2.75 ± 0.03 |  |
| C=N/C=C(\C)CF.CS | 0.81 ± 0.03 | 3.17 ± 0.09 | loss of methanethiol |
| C=NC/C(C)=C\F.CS | 0.99 ± 0.03 | 3.23 ± 0.09 | loss of methanethiol |
| C=NCC.CC(=S)CF | 0.85 ± 0.03 | 3.59 ± 0.09 |  |